Loss of methanol: 10 computed examples (gas phase, no zero-point energy; products apart; closed-shell steps only)

barrier, reaction energy in kcal/mol
CO/C(C)=C/C(C)C → C=C=CC(C)C.CO: 81.3 ± 0.3, 33.5 ± 0.3
COCC(=N)N → CO.NC1=NC1: 83.3 ± 0.4, 42.0 ± 0.4
CCC(Cl)(NN)OC → CC/C(Cl)=N/N.CO: 62.6 ± 0.6, 9.9 ± 0.6
C/N=C\C(F)(F)C(=S)OC → CO.FC1(F)C=NCC1=S: 81.9 ± 0.7, 8.2 ± 0.7
CCN(/C=C\NN)OC → CC/N=C\C=N\N.CO: 24.8 ± 0.6, -26.2 ± 0.6
CCC(C(=O)OC)C(C)(C)C → CCC(=C=O)C(C)(C)C.CO: 85.1 ± 0.5, 41.7 ± 0.4
CN(C)COCO → CN(C)C=O.CO: 79.5 ± 0.6, -3.5 ± 0.5
C=C(OC)C(O)C=C(C)C → C#CC(O)C=C(C)C.CO: 83.2 ± 0.4, 37.4 ± 0.4
CCC(Cl)(NN)OC → CC/C(Cl)=N\N.CO: 62.3 ± 0.6, 16.4 ± 0.6
COC(C)SOC(C)(C)N → C=CSOC(C)(C)N.CO: 68.6 ± 0.7, 18.6 ± 0.7